[R]CC(=O)SC with methyl vinyl ether (addition): calculated barriers for 5 substituents R (gas phase, electronic energies; relative to separate molecules; closed-shell steps only; lowest routes found; from a machine-learned potential, ±0.8 kcal/mol)

R = methylthio: C=COC.CSCC(=O)SC → COCCO/C(=C\SC)SC

barrier, kcal/mol
C=COC.CSC(=O)CC(F)(F)F → COCCO/C(=C\C(F)(F)F)SC: 52
C=COC.CSC(=O)CP(C)C → COCCO/C(=C\P(C)C)SC: 56
C=COC.CSC(=O)CCCl → COCCO/C(=C\CCl)SC: 52
C=COC.CCC(=O)SC → C/C=C(\OCCOC)SC: 53
C=COC.CSCC(=O)SC → COCCO/C(=C\SC)SC: 53